Calculated relative energies of isomers, kcal/mol (electronic energies, gas phase; best shapes found; from a machine-learned potential)

C=C/C=C/C=C\O  0.0
C=CC/C=C\C=O  0.6 ± 0.3
O/C=C\C1C=CC1  15.9 ± 0.3
C=C[C@@H]1C=C[C@@H]1O  19.0 ± 0.3

C=C/C(C)=C(/CC)C(F)Cl  0.0
C/C=C(C)\C(CC)=C(/F)Cl  1.0 ± 0.7
CC/C(=C(/F)Cl)C1(C)CC1  10.5 ± 0.7